Calculated reaction energies (gas phase, no zero-point energy; reactants and products apart; closed-shell steps only; ±2 kJ/mol)

reaction, reaction energy (kJ/mol)
C/N=C(/Cc1ccco1)OC>>CN/C(=C\c1ccco1)OC,+10
C/N=C(/Cc1ccco1)OC>>C.C=NC(=O)Cc1ccco1,0
CCC=C=C(S)C=O>>CC/C=C1\C(=S)C1O,+111
CCC=C=C(S)C=O>>CCC#C/C(S)=C\O,+27
CCC=C=C(S)C=O>>CC/C=C/C(=S)C=O,-52
CCC=C=C(S)C=O>>CC/C=C\C(=S)C=O,-41
CO/C(CC(C)(C)C)=N\CCC#N>>C=C=NC(CC(C)(C)C)(N=C)OC,+165
CNN/C(C)=N/N>>C=N.CC(=N)NN,-13
N[C@H]1CCC[Si@H]1CCl>>C[Si@@]1(Cl)CCC[C@@H]1N,-186
N[C@H]1CCC[Si@H]1CCl>>N[C@H]1CCCC[Si@H]1Cl,-153
N[C@H]1CCC[Si@H]1CCl>>ClC[SiH]1C=CCC1.N,+40
N[C@H]1CCC[Si@H]1CCl>>C=[Si]1CCCC1N.Cl,+153
N[C@H]1CCC[Si@H]1CCl>>CCl.NC1CCC=[SiH]1,+229
C=CC/N=C(\C)OC>>C=C(OC)N1CC1C,+88
C=CC/N=C(\C)OC>>C/C=C/N=C(\C)OC,-26
C=CC/N=C(\C)OC>>COC1(C)CCC=N1,-50
C=CC/N=C(\C)OC>>COC1=NCC(C)C1,-86
C/C=C(\S)OC.CB(C)CCS>>CCC(S)(OC)SCCB(C)C,-86
C=CNC(=C)C.N#COCN>>C=C(C)/N=C/CC(=N)OCN,-111